Lowest calculated barriers found (gas phase, electronic energies; reactants and products apart; closed-shell steps only; machine-learned potential)

Start: C/N=C(\C)[C@@]1(CO)CC[C@H]1C

| product | barrier (kcal/mol) | reaction energy (kcal/mol) |
|---|---|---|
| C/N=C(\C)[C@H]1CC[C@H]1C.C=O | 91.9 ± 0.8 | 22.1 ± 0.8 |

* * *

Start: CCOSCC.N=C(O)C#[N+][S-]

| product | barrier (kcal/mol) | reaction energy (kcal/mol) |
|---|---|---|
| CCOSCC/C(=N\S)C(=N)O | 44.3 ± 0.8 | -32.0 ± 0.8 |
| CCSOC(C)/C(=N\S)C(=N)O | 45.5 ± 0.8 | -30.8 ± 0.8 |

* * *

Start: CN(N)CF.O=C1OC1=C=S

| product | barrier (kcal/mol) | reaction energy (kcal/mol) |
|---|---|---|
| CN(CF)[NH2+]/C([S-])=C1/OC1=O | 5.9 ± 0.8 | -9.4 ± 0.8 |
| C[N+](N)(CF)C(=O)OC#C[S-] | 18.6 ± 0.8 | 8.7 ± 0.8 |
| C[N+](N)(CF)C(=C=S)C(=O)[O-] | 19.6 ± 2.1 | -38.6 ± 0.8 |

* * *

Start: C/C=C1\CC1Br.NC(=C=S)CCl

| product | barrier (kcal/mol) | reaction energy (kcal/mol) |
|---|---|---|
| C[C@@H](S/C=C(/N)CCl)C1=C[C@H]1Br | 25.9 ± 0.8 | -23.6 ± 0.9 |

* * *

Start: N#C[C@@H]1CC[C@H](N)N1

| product | barrier (kcal/mol) | reaction energy (kcal/mol) |
|---|---|---|
| N.N#CC1CCC=N1 | 52.1 ± 0.6 | 10.3 ± 0.6 |
| N=C1N[C@H]2CC[C@@H]1N2 | 72.5 ± 0.6 | -0.6 ± 0.6 |
| N.N#CC1CC=CN1 | 76.5 ± 0.6 | 15.7 ± 0.6 |

* * *

Start: C/C=C(\C=O)C(O)=C=CN

| product | barrier (kcal/mol) | reaction energy (kcal/mol) |
|---|---|---|
| C=C/C(=C\O)C(O)=C=CN | 32.1 ± 0.7 | 6.7 ± 0.7 |